[1,2] shift of a group, calculated barrier and reaction energy (gas phase, electronic energies; closed-shell steps only)

(barrier, reaction energy; kcal/mol)
O=C[N+](=O)[O-] → O=CON=O: 28 ± 1, -14 ± 1
CSCO/C=C(\CO)N=N → [CH2-][S+](C)O/C=C(\CO)N=N: 40 ± 1, 29 ± 1
NCC1([SiH3])NCC1=S → NCC1([SiH3])[C]SCN1: 51 ± 2, 18 ± 1
C=C(C#N)COC → [C-]#[N+]C(=C)COC: 61 ± 1, 22 ± 1
CCC/C(=N\N)C(C)=O → CCC[C]N(N)C(C)=O: 65 ± 1, 39 ± 1
CC1=C(N)SC(C)(C#N)CC1 → CC1=C(N)[S+]([C-](C)C#N)CC1: 81 ± 2, 42 ± 1